[R]C1=CC(=O)C=CC1=O with hydrogen chloride (addition): calculated barriers against R (electronic energies, gas phase; relative to separate molecules; lowest routes found; ±0.8 kcal/mol)

R = acetamido: CC(=O)NC1=CC(=O)C=CC1=O.Cl → CC(=O)NC1(Cl)CC(=O)C=CC1=O

| R | barrier relative to R = H (kcal/mol) | reaction energy (kcal/mol) |
|---|---|---|
| dimethylamino | -33.6 | -7.9 |
| mercapto | -11.8 | -5.2 |
| trifluoromethoxy | -5.7 | -8.0 |
| propargyl | -4.9 | -12.4 |
| acetamido | -4.6 | -1.6 |
| dimethylphosphino | -4.6 | -11.0 |
| ethynyl | -1.5 | -5.6 |
| H | 0.0 | -10.9 |
| carbamoyl | 1.2 | -7.8 |
(R = H: 47.0 kcal/mol)